Easiest reactions found, calculated (gas phase, no zero-point energy; machine-learned potential, ±0.05 eV)

Start: N#Cc1ccc(COC(=O)OCC(N)=O)cc1

| product | reaction energy (eV) | barrier (eV) | kind |
|---|---|---|---|
| N#Cc1ccc(COC(=O)OCC(=N)O)cc1 | 0.52 | 2.10 | [1,3] hydrogen shift |